Easiest reactions found, calculated (gas phase, no zero-point energy; products apart; from a machine-learned potential)

reaction, barrier, reaction energy (kcal/mol)
C=C(C)B(CN)CC(C)N -> CC1=[B-](CC(C)N)C[NH2+]C1 | 35.3 ± 0.7 | +16.9 ± 0.7
C=C(C)B(CN)CC(C)N -> C=CCB(CN)C(=C)C.N | 72.0 ± 0.7 | +17.3 ± 0.7
C=C(C)B(CN)CC(C)N -> C=C(C)B(C)CN.CC=N | 92.2 ± 0.7 | +15.1 ± 0.7
CNC(C)(O)ON -> CNC(C)=O.NO | 34.1 ± 0.5 | -1.4 ± 0.5
CNC(C)(O)ON -> CC(=O)ON.CN | 38.1 ± 0.5 | +1.8 ± 0.5
CNC(C)(O)ON -> C/N=C(/C)ON.O | 50.5 ± 0.5 | +12.5 ± 0.5
CNC(C)(O)ON -> C/N=C(\C)ON.O | 53.6 ± 0.5 | +9.9 ± 0.5
CNC(C)(O)ON -> C=C(NC)ON.O | 72.7 ± 0.5 | +21.7 ± 0.5
CNC(C)(O)ON -> C.CNC(=O)ON | 75.4 ± 0.5 | -9.4 ± 0.5
C/C(OC(=O)CC(C)(C)C)=[O+]/[B-](F)(F)F -> C=C(O[B-](F)(F)F)/[O+]=C(\O)CC(C)(C)C | 37.0 ± 1.1 | +22.7 ± 1.1
CNCOCN(C)Cl -> C=NC.CN(Cl)CO | 47.8 ± 0.6 | +13.4 ± 0.6
CNCOCN(C)Cl -> C/N=C\OCNC.Cl | 57.9 ± 2.1 | -17.6 ± 0.6
CNCOCN(C)Cl -> CNCON(C)CCl | 62.4 ± 0.6 | +10.1 ± 0.6
CNCOCN(C)Cl -> C=NCOCNC.Cl | 63.6 ± 2.1 | -5.3 ± 0.6
CNCOCN(C)Cl -> CNCOCNCCl | 71.0 ± 0.6 | -23.8 ± 0.6
CC/C(=C/C(F)CF)OC -> CCC(F)(/C=C\CF)OC | 51.8 ± 0.7 | -5.7 ± 0.7
CC/C(=C/C(F)CF)OC -> C=C(F)/C=C(/CC)OC.F | 66.8 ± 0.7 | +10.3 ± 0.7
CC/C(=C/C(F)CF)OC -> CC=C=CC(F)CF.CO | 80.7 ± 0.7 | +30.5 ± 0.7
CC/C(=C/C(F)CF)OC -> CCC(=O)[C@@H](C)[C@@H](F)CF | 81.2 ± 0.7 | -25.6 ± 0.7
CC/C(=C/C(F)CF)OC -> C=O.CC/C=C/C(F)CF | 100.2 ± 0.8 | +12.9 ± 0.7
CC/C(=C/N)C(=O)F -> CCC(=C=O)C=N.F | 32.2 ± 0.6 | +36.3 ± 0.6
CC/C(=C/N)C(=O)F -> CC/C(F)=C/N.[C-]#[O+] | 81.7 ± 0.6 | +28.2 ± 0.6
C/N=C(\C)C1NCO1 -> C/N=C(\C)C=N.C=O | 40.0 ± 0.6 | +1.1 ± 0.6
C/N=C(\C)C1NCO1 -> C/N=C(\C)C=O.C=N | 46.7 ± 0.6 | 0.0 ± 0.6
C/N=C(\C)C1NCO1 -> CN[C@@]1(C)[C@@H]2OCN21 | 53.9 ± 0.6 | +20.1 ± 0.6
C/N=C(\C)C1NCO1 -> CN/C(C)=C1\NCO1 | 68.2 ± 0.6 | +5.1 ± 0.6
CC#C[C@@H](/C=C/C)[C@H](C)N -> CC=C=C/C=C/C.CC=N | 47.8 ± 0.7 | +17.3 ± 0.7
CC#C[C@@H](/C=C/C)[C@H](C)N -> C=C[C@H]1/C(=C/C)[C@@H]1[C@H](C)N | 58.3 ± 0.7 | +7.3 ± 0.7
CC#C[C@@H](/C=C/C)[C@H](C)N -> CC#CC(/C=C/C)=C/C.N | 66.2 ± 0.7 | +9.2 ± 0.7
CC#C[C@@H](/C=C/C)[C@H](C)N -> C[C@@H]1N[C@@H](C)[C@]23[C@H]1[C@H]2[C@@H]3C | 80.0 ± 0.8 | +4.8 ± 0.7